Substituent effects on [R]CN=C=S with hydrogen cyanide (addition), computed (electronic energies, gas phase; relative to separate molecules; closed-shell steps only; lowest routes found; from a machine-learned potential, ±0.6 kcal/mol)

R = trifluoromethoxy: C#N.FC(F)(F)OCN=C=S → N#C/C(S)=N\COC(F)(F)F

barrier, reaction energy (kcal/mol)
- methyl  51.2  -2.8
- cyanomethyl  51.2  -3.9
- H  51.3  -3.0
- methoxymethyl  52.0  -3.4
- difluoromethyl  52.8  -4.2
- carboxy  53.6  -3.4
- bromo  55.1  -3.7
- trifluoromethoxy  55.3  -3.0